[1,3] hydrogen shift: 15 computed examples (gas phase, no zero-point energy; closed-shell steps only)

(reaction energy, barrier; kJ/mol)
CC=C=C(NO)C(C)(O)Cl | C/C=C\C(=N\O)C(C)(O)Cl | -97 ± 3 | 198 ± 3
CC(N)[SiH2]C#CBr | CC(N)[SiH]=C=CBr | 63 ± 2 | 242 ± 2
CC(=O)/C(S)=N\O | C=C(O)/C(S)=N\O | 37 ± 2 | 293 ± 2
C=NNCO/C=C\N | C/N=N/CO/C=C\N | 14 ± 2 | 289 ± 2
C[C@@H](CS)O[C@@H]1CN1N | CC(CS)O[C-]1CN1[NH3+] | 254 ± 3 | 260 ± 3
C[C@@H]1O[C@@H](N=O)[C@H]2CCCN12 | C[C@@H]1O/C(=N/O)[C@H]2CCCN12 | -89 ± 3 | 273 ± 3
COC(O)(C[N+](=O)[O-])OC(C)=O | COC(O)(/C=[N+](\[O-])O)OC(C)=O | 63 ± 4 | 291 ± 4
CCC(CC)C(=O)C=S | CCC(CC)C(O)=C=S | 70 ± 3 | 275 ± 9
C#C/C=C(C)\N=C(\N)CCS | C#C/C=C(/C)NC(=N)CCS | 4 ± 3 | 196 ± 3
O=C(O)C1CCO1 | OC(O)=C1CCO1 | 117 ± 1 | 332 ± 1
C[C@@H]1C(=S)S[C@H]1/N=N/O | C[C@@H]1C(=S)S[C@H]1NN=O | 3 ± 3 | 142 ± 3
C1=C2CCSC1CN2 | C1CC2=NCC(C2)S1 | -59 ± 2 | 321 ± 9
CC1(/C=C/N)CC1 | CC1(CC=N)CC1 | -8 ± 2 | 276 ± 2
COC(O)(CS(C)(=O)=O)c1ccco1 | COC(O)(C=S(C)(=O)O)c1ccco1 | 171 ± 4 | 257 ± 4
CC(C)=C=C=CN | CC(C)=C=CC=N | -48 ± 2 | 220 ± 2